Easiest reactions found, calculated (gas phase, electronic energies; reactants and products apart; closed-shell steps only)

# CC#C[C@@H]1N[C@H]1c1ccccc1
* CC#C/C=[NH+]/[CH-]c1ccccc1, Ea = 138 ± 4 kJ/mol, reaction energy 46 ± 4 kJ/mol  (ring opening)

# C=C=C1[C@@H](N)[C@]1(C)C#N
* CC#CC(C)(C#N)C=N, Ea = 155 ± 3 kJ/mol, reaction energy -74 ± 3 kJ/mol
* C=C=CC(C)(C#N)C=N, Ea = 178 ± 3 kJ/mol, reaction energy -72 ± 3 kJ/mol

# CS(=O)(=O)[C@@H]1N[C@H]1C1CCC1
* CS(=O)([O-])=C/[NH+]=C\C1CCC1, Ea = 185 ± 3 kJ/mol, reaction energy 55 ± 3 kJ/mol  (ring opening)
* CS(=O)([O-])=C/[NH+]=C/C1CCC1, Ea = 201 ± 3 kJ/mol, reaction energy 63 ± 3 kJ/mol  (ring opening)
* C=S(=O)(O)C1NC1C1CCC1, Ea = 267 ± 3 kJ/mol, reaction energy 199 ± 3 kJ/mol  ([1,3] hydrogen shift)
* CS(=O)(O)=C1NC1C1CCC1, Ea = 279 ± 3 kJ/mol, reaction energy 237 ± 3 kJ/mol  ([1,3] hydrogen shift)

# CO[C@@H]1N[C@H]1[C@@H]1CO1
* CO[C@@H]1N[C@H]1CC=O, Ea = 250 ± 9 kJ/mol, reaction energy -86 ± 2 kJ/mol
* CO[C@@H]1N[C@H]1C(C)=O, Ea = 254 ± 9 kJ/mol, reaction energy -131 ± 2 kJ/mol
* COC1N/C1=C\CO, Ea = 319 ± 2 kJ/mol, reaction energy -4 ± 2 kJ/mol

# CS[C@@H]1N[C@H]1Cl
* CSC(Cl)C=N, Ea = 162 ± 2 kJ/mol, reaction energy -67 ± 2 kJ/mol
* CSC1C=N1.Cl, Ea = 214 ± 2 kJ/mol, reaction energy 102 ± 2 kJ/mol  (loss of hydrogen chloride)

# C#C[C@@H]1[C@H](C)ON2C[C@H]12
* C=C=CC1CN1OC=C, Ea = 227 ± 3 kJ/mol, reaction energy 68 ± 3 kJ/mol
* C#C[C@H]([C@H](C)O)[C@H]1C=N1, Ea = 269 ± 3 kJ/mol, reaction energy -64 ± 3 kJ/mol
* C#C[C@H](C=C)[C@H]1CN1O, Ea = 306 ± 3 kJ/mol, reaction energy 56 ± 3 kJ/mol

# O=C(O)C(O)F
* F.O=C1OC1O, Ea = 165 ± 2 kJ/mol, reaction energy 170 ± 2 kJ/mol  (loss of hydrogen fluoride)
* OC1(O)OC1F, Ea = 198 ± 2 kJ/mol, reaction energy 137 ± 2 kJ/mol
* O.O=CF.[C-]#[O+], Ea = 218 ± 2 kJ/mol, reaction energy 74 ± 2 kJ/mol
* F.O=CC(=O)O, Ea = 218 ± 2 kJ/mol, reaction energy 55 ± 2 kJ/mol  (loss of hydrogen fluoride)
* O[C@@H]1O[C@@]1(O)F, Ea = 232 ± 2 kJ/mol, reaction energy 131 ± 2 kJ/mol

# C=C1N/C1=C(\N)CC
* C=C=C([NH-])C(=[NH2+])CC, Ea = 126 ± 3 kJ/mol, reaction energy 33 ± 3 kJ/mol  (ring opening)

# CO[C@@H]1N[C@@H]1SC=S
* COC1C=N1.S=CS, Ea = 171 ± 3 kJ/mol, reaction energy 126 ± 2 kJ/mol
* COC1[CH-][S+]2SC2N1, Ea = 238 ± 9 kJ/mol, reaction energy 22 ± 3 kJ/mol
* COCC(=N)SC=S, Ea = 251 ± 2 kJ/mol, reaction energy -67 ± 2 kJ/mol
* CO.S=CSC1C=N1, Ea = 271 ± 2 kJ/mol, reaction energy 114 ± 2 kJ/mol  (loss of methanol)
* CO/C=N/CSC=S, Ea = 289 ± 2 kJ/mol, reaction energy -81 ± 2 kJ/mol

# CNCCC(N)F
* CNCCC=N.F, Ea = 184 ± 2 kJ/mol, reaction energy 71 ± 2 kJ/mol  (loss of hydrogen fluoride)
* CNC/C=C/N.F, Ea = 189 ± 2 kJ/mol, reaction energy 76 ± 2 kJ/mol  (loss of hydrogen fluoride)
* CNC/C=C/F.N, Ea = 333 ± 2 kJ/mol, reaction energy 106 ± 2 kJ/mol  (loss of ammonia)
* C=NC.CC(N)F, Ea = 445 ± 2 kJ/mol, reaction energy 73 ± 2 kJ/mol
* CCNC.N=CF, Ea = 458 ± 2 kJ/mol, reaction energy 85 ± 2 kJ/mol

# O=C=C1CC1F.OC1CNO1
* O=C(O[C@@H]1CNO1)[C@@H]1C[C@@H]1F, Ea = 124 ± 3 kJ/mol, reaction energy -188 ± 3 kJ/mol  (addition)
* O=C(O[C@@H]1CNO1)[C@H]1C[C@@H]1F, Ea = 140 ± 3 kJ/mol, reaction energy -198 ± 3 kJ/mol  (addition)
* O=CCNOC(F)CC#CO, Ea = 212 ± 3 kJ/mol, reaction energy -106 ± 3 kJ/mol

# S=CC1C=CCS1
* S[C@@H]1[C@@H]2C=CS[C@H]12, Ea = 158 ± 2 kJ/mol, reaction energy 26 ± 2 kJ/mol
* C=S.c1ccsc1, Ea = 212 ± 2 kJ/mol, reaction energy 32 ± 2 kJ/mol
* S=CC1C=CSC1, Ea = 255 ± 2 kJ/mol, reaction energy 1 ± 2 kJ/mol  ([1,3] shift of a group)
* C=CCC(=S)C=S, Ea = 272 ± 2 kJ/mol, reaction energy 65 ± 2 kJ/mol